Calculated relative energies of isomers, kJ/mol (gas phase, electronic energies; best shapes found)

isomer,energy
CSC1CC(CF)=CO1,0
CS/C=C/C(C=O)CF,21 ± 3
C/[S+]=C/C=C(\C[O-])CF,251 ± 3

isomer,energy
C=NC(O)CC(C)=N,0
C=C(C)NC/N=C\O,3 ± 2
C=C1CC(O)N(C)N1,80 ± 2

isomer,energy
CC1(F)CCSC1=N,0
C=CC(C)(F)C(N)=S,39 ± 2
C=CC(C)(F)C(=N)S,93 ± 2
C[C@]1(F)[C@@H]2CS[C@@]21N,164 ± 2

isomer,energy
NC(=O)/C=C\C(Cl)C=O,0
NC(=O)/C=C\C(Cl)=C/O,5 ± 3
N/C(=C/C=C/Cl)OC=O,49 ± 3
N=C(O)/C=C\C(Cl)C=O,51 ± 3
NC1=C[C@H]2O[C@@H](O1)[C@@H]2Cl,127 ± 3

isomer,energy
CO/C(C)=C/C=O,0
C=C(/C=C\O)OC,32 ± 1
COC1=CC(O)C1,88 ± 1

isomer,energy
O/N=C1\CC(S)CO1,0
[O-]/[NH+]=C1\CC(S)CO1,63 ± 2
ON[C@]12C[C@H](CO1)S2,95 ± 2